Calculated reactions, lowest barriers found (gas phase, no zero-point energy; reactants and products apart; from a machine-learned potential)

BCC(S)(Cl)CC
* BCl.C=C(S)CC, barrier 5.5 ± 0.5 kcal/mol   reaction energy -4.9 ± 0.5 kcal/mol
* B/C=C(\S)CC.Cl, barrier 36.6 ± 0.5 kcal/mol   reaction energy 9.6 ± 0.5 kcal/mol  (loss of hydrogen chloride)
* B/C=C(\Cl)CC.S, barrier 59.9 ± 0.5 kcal/mol   reaction energy 14.1 ± 0.5 kcal/mol  (loss of hydrogen sulfide)

C=CC1=CN1F.CC(S)OCO
* C/C=C1\[C@H]([C@@H](O)O[C@@H](C)S)N1F, barrier 52.9 ± 2.2 kcal/mol   reaction energy -36.2 ± 0.8 kcal/mol  (addition)